Calculated reactions, lowest barriers found (gas phase, no zero-point energy; ±3 kJ/mol)

CCC(C#CN)/C=N/C

| product | barrier (kJ/mol) | reaction energy (kJ/mol) |
|---|---|---|
| C=N[C@H]1/C(=C/N)[C@H]1CC | 216 | 9 |